Calculated reactions (gas phase, no zero-point energy; relative to separate molecules; closed-shell steps only)

# CN=C=C(C(N)=S)C(C)C
1. CN=C=C(C(=N)S)C(C)C; barrier 40.7 ± 0.7 kcal/mol
2. CC(C)/C(C1=NC1)=C(\N)S; barrier 49.1 ± 0.7 kcal/mol
3. CS/C(N)=C(\C#N)C(C)C; barrier 54.6 ± 2.1 kcal/mol
4. C/N=C1\SC(=N)C1C(C)C; barrier 60.6 ± 0.7 kcal/mol

---

# N#CCN1CCS1
1. N#C/C=N/CCS; barrier 40.9 ± 2.1 kcal/mol

---

# C=C=C(C(=C)C)/C(C)=C(/C)O
1. C.C=C=C(C(=C)C)C(C)=C=O; barrier 94.3 ± 0.5 kcal/mol

---

# C=C(CC)[C@H](C)[C@@H](N)F
1. C=C(CC)C(C)C=N.F; barrier 43.7 ± 0.6 kcal/mol
2. C/C=C(/C)CC.N=CF; barrier 54.1 ± 0.6 kcal/mol
3. CC[C@@]1(C)N[C@@H](F)[C@H]1C; barrier 71.9 ± 0.6 kcal/mol
4. C=C(CC)/C(C)=C\N.F; barrier 79.0 ± 0.6 kcal/mol
5. C=C(CC)/C(C)=C\F.N; barrier 81.2 ± 0.6 kcal/mol
6. CC[C@@H]1CN[C@@H](F)[C@H]1C; barrier 85.9 ± 0.6 kcal/mol

---

# C#C[C@H]1[C@H]2C[C@H]2[C@]1(C)SC
1. C=C=C[C@H]1C[C@H]1C(=C)SC; barrier 42.9 ± 0.7 kcal/mol
2. C#C/C=C\C/C=C(\C)SC; barrier 46.8 ± 2.1 kcal/mol
3. C=C=CC(C)(SC)C1C=C1; barrier 67.5 ± 0.7 kcal/mol

---

# C#CS/C(C)=C1\CC1(C)Cl
1. C=C=C1CC1(C)Cl.C=C=S; barrier 53.8 ± 0.7 kcal/mol
2. C#C.CC(=S)C1=CC1(C)Cl; barrier 62.5 ± 0.7 kcal/mol

---

# CC1=CSC1/C(=C\Cl)N=S
1. CC1=CS[C@H]1C1=NS[C@@H]1Cl; barrier 12.7 ± 2.1 kcal/mol
2. C/C(C=S)=C\C(=C/Cl)N=S; barrier 24.5 ± 2.1 kcal/mol
3. C=C1C=[S+]C1/C(CCl)=N/[S-]; barrier 45.8 ± 2.1 kcal/mol

---

# CC(C)CC(=O)OC(=O)C[SiH3]
1. C=C=O.CC(C)CC(=O)O[SiH3]; barrier 25.9 ± 0.8 kcal/mol
2. CC(C)CC(=O)O.O=C=C[SiH3]; barrier 36.2 ± 0.8 kcal/mol
3. C=C(O)OC(=O)C[SiH3].C=CC; barrier 68.0 ± 0.8 kcal/mol
4. CC(C)/C=C(\O)OC(=O)C[SiH3]; barrier 81.9 ± 0.8 kcal/mol

---

# C/C(=C(/O)CBr)C(C)O
1. C/C=C(\C)C(=O)CBr.O; barrier 31.0 ± 0.6 kcal/mol
2. C/C=C(/C)C(=O)CBr.O; barrier 34.7 ± 0.7 kcal/mol
3. Br.C=C(O)C(=C)C(C)O; barrier 40.1 ± 0.7 kcal/mol
4. C.C/C(=C\O)C(=O)CBr; barrier 60.0 ± 0.6 kcal/mol
5. C.C/C(=C/O)C(=O)CBr; barrier 69.2 ± 0.6 kcal/mol
6. C.C/C(C=O)=C(/O)CBr; barrier 81.1 ± 0.7 kcal/mol
7. CC#CCBr.CC=O.O; barrier 82.3 ± 0.6 kcal/mol

---

# C=C1[C@H](C)[C@H]1N.CC(=N)N
1. CC(=N)N[C@@]1(C)[C@H](C)[C@H]1N; barrier 55.4 ± 0.7 kcal/mol
2. CC(=N)NC[C@H]1[C@H](C)[C@H]1N; barrier 57.4 ± 0.7 kcal/mol

---

# CCC(=O)OC(=O)Cc1ccccc1
1. CC=C=O.O=C(O)Cc1ccccc1; barrier 40.5 ± 0.6 kcal/mol

---

# C=N[C@](C)(CCl)[C@@H](C)OC
1. C/N=C(\C)CCl.C=COC; barrier 54.7 ± 0.7 kcal/mol
2. C=CC(C)(CCl)N=C.CO; barrier 70.3 ± 0.7 kcal/mol
3. C=COC.C=[NH+][C-](C)CCl; barrier 72.0 ± 0.7 kcal/mol
4. C.C=NC(C)(CCl)C(C)=O; barrier 87.5 ± 2.1 kcal/mol